Dissociation: 10 computed examples (gas phase, electronic energies; products in contact; closed-shell steps only; from a machine-learned potential)

(barrier, reaction energy; kJ/mol)
- CO/C([O-])=C\C(N)[N+](=O)[O-] → COC(=O)/C=C/N.O=N[O-]: 12 ± 3, -95 ± 3
- NN/C(CS)=C(\O)OO → N/[NH+]=C(\CS)C(=O)O.[OH-]: 21 ± 3, -13 ± 9
- NC(N)(Br)SN=S → NC(=[NH2+])SN=S.[Br-]: 40 ± 9, -35 ± 9
- C=C[C@H](O)[C@@](N)(Cl)C#CCC → C=CC(O)C(=[NH2+])C#CCC.[Cl-]: 63 ± 3, 14 ± 3
- CCC(N)(Br)CCN → CCC(=[NH2+])CCN.[Br-]: 69 ± 2, 13 ± 3
- N[C@]1(Br)CNCC[C@H]1S → [Br-].[NH2+]=C1CNCCC1S: 70 ± 3, 43 ± 3
- CC1=CC[C@](N)(Cl)[C@@H]1N → CC1=CCC(=[NH2+])C1N.[Cl-]: 98 ± 3, 26 ± 3
- C[C@H](C=S)[C@](N)(Br)CN → CC(C=S)C(=[NH2+])CN.[Br-]: 112 ± 3, 58 ± 3
- CCOC(N)(C#N)ON → CCOC(=[NH2+])C#N.N[O-]: 209 ± 9, 195 ± 9
- C=C/C=C/N(/C=N/N)CC → C#[N+]N.C=C/C=C/[N-]CC: 363 ± 9, 349 ± 9